Calculated start, saddle point and product (gas phase, no zero-point energy; ±0.6 kcal/mol)

N[C@H]([SiH3])[C@@H]1C=CCC1 → C1=CCCC1.N=C[SiH3]

21
reactant, positions in Å
N -1.054 1.409 -0.590
C -0.056 0.511 -1.183
Si -0.954 -0.459 -2.529
C 0.728 -0.364 -0.181
C -0.173 -1.300 0.585
C -0.313 -0.936 1.861
C 0.505 0.284 2.194
C 1.397 0.452 0.949
H -0.613 2.100 0.003
H -1.686 0.878 -0.001
H 0.671 1.145 -1.701
H -2.181 -1.062 -1.967
H -0.094 -1.546 -3.047
H -1.320 0.440 -3.638
H 1.477 -0.921 -0.754
H -0.680 -2.137 0.126
H -0.944 -1.437 2.581
H -0.144 1.148 2.359
H 1.089 0.154 3.105
H 1.541 1.497 0.670
H 2.382 0.036 1.154

21
transition state, 53 kcal/mol above the reactant
N -1.416 1.153 -0.157
C -0.489 0.823 -1.073
Si -0.884 -0.194 -2.577
C 0.864 -0.806 -0.066
C -0.172 -1.272 0.713
C -0.459 -0.348 1.737
C 0.778 0.528 1.940
C 1.700 0.162 0.747
H -1.141 0.554 0.923
H -2.295 0.674 -0.351
H 0.403 1.441 -1.056
H -1.735 -1.324 -2.145
H 0.345 -0.697 -3.221
H -1.640 0.585 -3.584
H 1.267 -1.335 -0.920
H -0.833 -2.078 0.425
H -1.120 -0.580 2.562
H 0.519 1.587 1.933
H 1.257 0.318 2.895
H 2.019 1.039 0.185
H 2.608 -0.338 1.088

21
product, 19 kcal/mol relative to the reactant
N -1.373 1.814 -0.447
C -0.633 1.640 -1.478
Si -0.840 0.268 -2.750
C 0.932 -1.246 0.130
C -0.234 -1.531 0.712
C -0.533 -0.613 1.866
C 0.796 0.146 2.071
C 1.622 -0.081 0.787
H -1.349 0.068 1.618
H -2.096 1.093 -0.403
H 0.170 2.371 -1.606
H -1.925 -0.614 -2.281
H 0.418 -0.483 -2.916
H -1.200 0.861 -4.055
H 1.335 -1.763 -0.730
H -0.909 -2.312 0.387
H -0.837 -1.159 2.759
H 0.636 1.201 2.275
H 1.328 -0.280 2.921
H 1.598 0.794 0.132
H 2.671 -0.284 1.001

Changing bonds at start, saddle and product (Å; atoms numbered as listed): N1–H9 1.01, 1.27, 2.70; C2–C4 1.54, 2.34, 3.66; C6–H9 3.57, 1.39, 1.09


C/C=N/C1C/C1=C/ON → C=C1C=N[C@@H](C)[C@@H]1ON ([3,3] sigmatropic shift)

19
reactant, positions in Å
C 1.035 2.507 -1.544
C 0.398 1.484 -0.666
N -0.270 1.818 0.362
C -0.827 0.762 1.162
C 0.003 0.201 2.315
C -0.332 -0.617 1.141
C -0.158 -1.762 0.512
O -0.670 -1.951 -0.750
N -0.493 -3.319 -1.145
H 0.677 2.401 -2.569
H 0.810 3.507 -1.183
H 2.116 2.365 -1.567
H 0.524 0.433 -0.941
H -1.875 0.922 1.382
H -0.500 0.016 3.254
H 1.016 0.576 2.396
H 0.386 -2.609 0.905
H -1.440 -3.646 -1.303
H -0.068 -3.242 -2.063

19
transition state, 49 kcal/mol above the reactant
C 1.243 1.784 -1.159
C 0.042 1.034 -0.670
N -0.804 1.641 0.184
C -1.436 0.723 0.973
C -0.470 0.167 2.149
C -0.774 -0.642 1.018
C 0.242 -0.856 0.070
O -0.062 -1.501 -1.136
N 0.211 -2.904 -0.954
H 0.935 2.573 -1.846
H 1.777 2.244 -0.331
H 1.916 1.114 -1.690
H -0.449 0.412 -1.414
H -2.408 0.963 1.378
H -1.109 0.153 3.019
H 0.525 0.578 2.293
H 1.236 -1.125 0.424
H -0.690 -3.304 -0.704
H 0.403 -3.210 -1.903

19
product, -39 kcal/mol relative to the reactant
C 0.972 1.979 -1.177
C -0.096 0.902 -1.098
N -1.291 1.459 -0.436
C -1.418 0.898 0.706
C -0.217 -0.721 2.194
C -0.413 -0.122 1.017
C 0.343 -0.318 -0.274
O -0.121 -1.468 -0.981
N 0.286 -2.641 -0.261
H 0.576 2.862 -1.673
H 1.298 2.265 -0.177
H 1.837 1.619 -1.734
H -0.378 0.580 -2.101
H -2.215 1.181 1.385
H -0.853 -0.496 3.039
H 0.576 -1.443 2.328
H 1.421 -0.392 -0.137
H -0.583 -3.042 0.078
H 0.608 -3.257 -0.999

Bond lengths, start to saddle to product (Å; atoms in order): C4–C5 1.53, 1.62, 2.51; C2–C7 3.50, 2.04, 1.54


C=C1NCC(F)C1=O → CC1=NCC(F)C1=O ([1,3] hydrogen shift)

14
reactant, positions in Å
C 1.544 0.489 -1.582
C 0.599 0.301 -0.654
N 0.192 1.134 0.389
C -0.488 0.352 1.422
C -1.222 -0.687 0.586
F -1.469 -1.842 1.275
C -0.265 -0.912 -0.587
O -0.214 -1.894 -1.278
H 1.669 -0.266 -2.343
H 2.175 1.365 -1.599
H 0.851 1.826 0.704
H 0.200 -0.172 2.092
H -1.154 0.980 2.006
H -2.167 -0.297 0.203

14
transition state, 68 kcal/mol above the reactant
C 1.596 0.711 -1.377
C 0.454 0.214 -0.697
N 0.113 1.085 0.240
C -0.571 0.425 1.371
C -1.229 -0.774 0.682
F -1.262 -1.891 1.475
C -0.387 -1.008 -0.584
O -0.412 -1.983 -1.286
H 1.757 0.541 -2.432
H 2.493 0.656 -0.767
H 1.086 1.762 -0.324
H 0.146 0.073 2.112
H -1.278 1.102 1.841
H -2.250 -0.536 0.381

14
product, -7 kcal/mol relative to the reactant
C 1.529 0.769 -1.409
C 0.526 0.409 -0.376
N 0.202 1.148 0.617
C -0.785 0.464 1.473
C -1.174 -0.839 0.788
F -1.007 -1.939 1.600
C -0.197 -0.902 -0.388
O -0.033 -1.821 -1.147
H 1.071 0.762 -2.397
H 2.325 0.025 -1.423
H 1.945 1.751 -1.201
H -0.325 0.258 2.438
H -1.625 1.135 1.637
H -2.200 -0.843 0.422

Bond lengths, start to saddle to product (Å; atoms in order): N3–H11 1.01, 1.31, 2.59; C1–H11 2.74, 1.57, 1.09